Ring opening, calculated (electronic energies, gas phase; closed-shell steps only)

(reaction energy, barrier; kJ/mol)
- CON1CC(C)=C1C(C)=O → C=C(C)/C(=N/OC)C(C)=O: -79 ± 3, 85 ± 3
- ClCC1NN1 → [NH-]/[NH+]=C/CCl: +29 ± 2, 196 ± 1
- CNC1(F)CC=N1 → C=C/N=C(/F)NC: -47 ± 2, 134 ± 2
- CNC1=C(N)OC1C → C/C=C(/NC)C(N)=O: -178 ± 2, 97 ± 2
- FC1CC=C1Br → C=C/C(Br)=C/F: -26 ± 2, 132 ± 2
- CNC1=C(N)OC1C → C/C=C(\NC)C(N)=O: -179 ± 2, 81 ± 2
- O[C@H]1N=C[C@@H]1F → O/C=N/C=C/F: -68 ± 2, 88 ± 2
- FC1C=CN1 → N=C/C=C/F: -74 ± 1, 100 ± 2
- C#C[C@H](C)[C@](C)(N)C1=CNO1 → C#C[C@H](C)[C@](C)(N)C(=O)C=N: -247 ± 3, 77 ± 3
- CSC1=[N+](C)[CH-]OCS1 → [CH]OCS/C(=N/C)SC: +151 ± 3, 167 ± 3
- CC1ON(C)CNC1=O → C=[NH+]C(=O)C(C)O[N-]C: +246 ± 9, 305 ± 9
- ClCOC1=CCC1 → C=CC(=C)OCCl: -36 ± 2, 154 ± 2